Computed reactant, transition state and product (gas phase, electronic energies; from a machine-learned potential, ±0.6 kcal/mol)

C=C(C)C(=S)C(S)SC → C=C(C)/C(S)=C/S.C=S

19
reactant, positions in Å
C -1.4 1.6 1.4
C -0.3 0.9 1.2
C 1.1 1.4 1.5
C -0.4 -0.4 0.6
S -1.8 -1.3 0.6
C 0.9 -0.9 -0.1
S 1.1 -2.7 -0.2
S 0.9 -0.0 -1.7
C -0.4 -0.8 -2.6
H -1.3 2.6 1.9
H -2.4 1.3 1.2
H 1.0 2.4 2.1
H 1.6 0.8 2.2
H 1.7 1.6 0.6
H 1.7 -0.6 0.4
H -0.2 -3.0 -0.3
H -0.4 -0.4 -3.6
H -1.4 -0.6 -2.2
H -0.2 -1.9 -2.7

19
transition state, 35.1 kcal/mol above the reactant
C -1.3 1.6 1.4
C -0.2 0.9 1.1
C 1.1 1.5 1.4
C -0.3 -0.5 0.5
S -1.7 -1.2 -0.0
C 0.9 -1.1 0.3
S 1.1 -2.8 -0.1
S 0.9 0.0 -1.9
C -0.4 -0.7 -2.6
H -1.3 2.6 1.8
H -2.3 1.2 1.2
H 1.0 2.5 1.8
H 1.7 0.9 2.1
H 1.7 1.6 0.5
H 1.9 -0.7 0.5
H -0.2 -3.1 -0.1
H -1.2 -0.0 -3.0
H -1.2 -1.0 -1.5
H -0.3 -1.7 -3.1

19
product, 21.7 kcal/mol relative to the reactant
C -1.3 1.7 1.4
C -0.2 0.9 1.2
C 1.1 1.4 1.7
C -0.4 -0.4 0.6
S -2.0 -0.9 0.2
C 0.7 -1.2 0.4
S 0.8 -2.8 -0.3
S 0.8 0.5 -2.4
C 0.1 -0.6 -3.3
H -1.2 2.7 1.9
H -2.3 1.5 1.1
H 1.1 2.4 2.1
H 1.6 0.7 2.4
H 1.8 1.5 0.8
H 1.7 -0.8 0.6
H -0.5 -3.1 -0.0
H -0.9 -0.5 -3.6
H -1.7 -1.5 -1.0
H 0.6 -1.6 -3.4

Bond lengths, start to saddle to product (Å; atoms in order): C6–S8 1.83, 2.46, 3.30; C9–H18 1.09, 1.47, 2.97; S5–H18 2.85, 1.53, 1.34